Computed barriers and reaction energies (electronic energies, gas phase; relative to separate molecules; closed-shell steps only)

reactant: C[N:3]=[N+]=[N-:4].N#CCc1c[cH:1][cH:2]o1
product: C[N:3]1N=[N:4][C@@H:1]2C=C(CC#N)O[C@@H:2]21
bonds: formed C1–N4, C2–N3
reaction energy: -67 ± 4 kJ/mol
barrier: 100 ± 4 kJ/mol

reactant: CN=[N+]=[N-:3].N#CC[c:1]1ccc[o:2]1
product: C/N=N/[N:3]=[C:1](/C=C\C=[O:2])CC#N
bonds: broken C1–O2; formed C1–N3
reaction energy: 37 ± 4 kJ/mol
barrier: 215 ± 4 kJ/mol

reactant: CN=[N+]=[N-:3].N#[C:2][CH2:1]c1ccco1
product: C/N=N/[N:3]([CH2:1]c1ccco1)[C:2]#N
bonds: broken C1–C2; formed C1–N3, C2–N3
reaction energy: 7 ± 4 kJ/mol
barrier: 328 ± 9 kJ/mol

reactant: CO[OH:3].N#CCC[C:1]#[N:2]
product: CO[O:3][C:1](CCC#N)=[NH:2]
bonds: broken O3–H4; formed C1–O3, N2–H4
reaction energy: -55 ± 3 kJ/mol
barrier: 193 ± 3 kJ/mol